Computed reactions, easiest found (gas phase, no zero-point energy; products apart)

Reactant: CC1(CO)ONC=C1N=O
Product: CC([O-])(CO)C(C=N)=[N+]=O
Reaction energy: 21.8 ± 2.1 kcal/mol
Barrier: 35.9 ± 2.2 kcal/mol

Reactant: CC1(CO)ONC=C1N=O
Product: C[C@]12CO[C@H](NO1)/C2=N\O
Reaction energy: -8.6 ± 0.7 kcal/mol
Barrier: 45.0 ± 0.7 kcal/mol

Reactant: CC1(CO)ONC=C1N=O
Product: CC1(CO)[OH+]N=C/C1=N/[O-]
Reaction energy: 23.0 ± 0.8 kcal/mol
Barrier: 54.3 ± 0.7 kcal/mol

Reactant: CC1(CO)ONC=C1N=O
Product: C=O.CC1=C(N=O)CNO1
Reaction energy: 16.5 ± 0.7 kcal/mol
Barrier: 61.7 ± 2.1 kcal/mol

Reactant: CC1(CO)ONC=C1N=O
Product: CO.Cc1oncc1N=O
Reaction energy: -4.6 ± 0.7 kcal/mol
Barrier: 68.7 ± 0.7 kcal/mol